Addition, calculated (gas phase, electronic energies; relative to the pair in contact; from a machine-learned potential, ±0.6 kcal/mol)

(barrier, reaction energy; kcal/mol)
- C=C(C)OC.[OH-] → [CH2-]C(C)(O)OC: 16, 8
- C=C/C=C/P(C)C.C=[NH2+] → C=C[CH+]C=P(C)(C)CN: 10, -36
- C=C(C)C(F)(F)F.CC#[O+] → C=C=[O+]C(C)(C)C(F)(F)F: 35, 23
- C=C/C=C/C(=C)C.C[S-] → C=C[CH-]/C=C(/C)CSC: 10, -1
- C=CC=C.C=C[O-] → C=COC/C=C\[CH2-]: 18, 17
- C=CC.C=[NH2+] → C=CC[NH2+]C: 23, -22
- C=C/C=C/CC(C)=O.[C-]#N → C=C[CH-]C(C#N)CC(C)=O: 25, 11
- C=CC.C=[NH2+] → CCCC=[NH2+]: 14, -31
- C=C/C=C/SC.[CH2-]C#N → [CH2-]/C=C\C(CC#N)SC: 9, -13
- C/C=C/Br.CC#[O+] → C=CC(Br)C(C)=[OH+]: 9, -14
- C=C/C=C/c1cccs1.[CH2-]C#N → C=CC([CH-]c1cccs1)CC#N: 6, -12
- C=C/C=C/SC.[CH2-]C#N → C=CC([CH-]SC)CC#N: 12, -1
- C/C=C/C(F)F.[OH-] → CC(O)[CH-]C(F)F: 13, -1
- C=C(C)Cl.C[O-] → COC[C-](C)Cl: 16, 12
- C/C=C/C(F)F.[CH2-]C#N → C[CH-]C(CC#N)C(F)F: 19, 13